Computed reactions, easiest found (gas phase, no zero-point energy; from a machine-learned potential, ±0.8 kcal/mol)

# N#CN1C(=O)CC(=O)NC1=O
  N#CN1C(=O)CC(O)=NC1=O   barrier 46.5 kcal/mol; ΔE 12.2 kcal/mol  ([1,3] hydrogen shift)
  N#CN1C(=O)CC(=O)N=C1O   barrier 50.5 kcal/mol; ΔE 18.0 kcal/mol  ([1,3] hydrogen shift)
  N#CNC(=O)NC(=O)C=C=O   barrier 61.9 kcal/mol; ΔE 29.0 kcal/mol
  N#Cn1c(O)cc(=O)[nH]c1=O   barrier 66.9 kcal/mol; ΔE 8.1 kcal/mol  ([1,3] hydrogen shift)
  N=C=NC(=O)NC(=O)C=C=O   barrier 67.0 kcal/mol; ΔE 29.9 kcal/mol
  CC(=O)N(C#N)C(=O)N=C=O   barrier 112.5 kcal/mol; ΔE 18.7 kcal/mol